Loss of water: 15 computed examples (gas phase, no zero-point energy; products apart, ions in contact; closed-shell steps only; machine-learned potential)

(reaction energy, barrier; kcal/mol)
[OH2+]/N=C(\S)CBr → O.[SH+]=C=NCBr: -41.4 ± 0.4, 11.5 ± 0.4
C[C@]1(O)C[C@@H]1[SiH2]N → CC1=C([SiH2]N)C1.O: 30.7 ± 0.5, 75.0 ± 0.5
C=CC/C(=N\[OH2+])OC(C)=O → C=CCc1n[o+]c(C)o1.O: -23.1 ± 0.7, 3.9 ± 0.7
C/C(Cl)=N/[OH2+] → C[N+]#CCl.O: -38.0 ± 0.3, 18.5 ± 0.4
COP/C(C(=O)O)=C(\N)CF → COPC(=C=O)/C(N)=C/F.O: 38.0 ± 0.8, 58.9 ± 0.8
C#CC/C=N\[OH2+] → C#CC[N+]#C.O: -33.2 ± 0.4, 22.2 ± 0.5
[OH2+]/N=C/CC1CC1 → C#[N+]CC1CC1.O: -49.3 ± 0.5, 5.4 ± 0.5
[OH2+]/N=C(/CF)CBr → FCC#[N+]CBr.O: -37.2 ± 0.5, 18.9 ± 0.5
C=CC/C(CCF)=N/[OH2+] → C=CC[N+]#CCCF.O: -41.7 ± 0.6, 9.7 ± 0.6
C/C(=N\[OH2+])C(F)F → CC#[N+]C(F)F.O: -50.2 ± 0.5, 7.3 ± 0.5
CS/C(C)=N\[OH2+] → CN=C=[S+]C.O: -45.1 ± 0.5, 10.8 ± 0.5
C/C(CC(=O)O)=N/[OH2+] → C[N+]#CCC(=O)O.O: -42.8 ± 0.6, 15.9 ± 0.6
CN(O)C(C)(C)C=O → C=NC(C)(C)C=O.O: -21.3 ± 0.6, 60.2 ± 0.6
C[C@H](O)[C@@](C)(O)PS → C/C(=P\S)C(C)O.O: 10.1 ± 0.6, 55.4 ± 0.6
COCC/C=N/[OH2+] → COCCC#[NH+].O: -58.3 ± 0.5, 20.7 ± 0.5